Ring closure (ring of 5), calculated barrier and reaction energy (gas phase, no zero-point energy; closed-shell steps only)

(barrier, reaction energy; kJ/mol)
C=CO[SiH2]C(=C)SC=C>>C=CO[SiH2]C1=[S+][CH-]CC1  189 ± 3  35 ± 3
O=C=C(F)OC1=NCC1>>[O-]C1=C(F)OC2=[N+]1CC2  6 ± 3  -14 ± 3
C=CC=C=NC#CF>>C=CC1C#[N+][C-]=C1F  252 ± 9  118 ± 2
C=C(C)C(=O)C(=N)F>>CC1=C([O-])C(F)=[NH+]C1  237 ± 2  67 ± 2
C#CN(C=C)C[SiH](CN)N=C>>C=N[SiH](CN)C[N+]1=CCC=[C-]1  159 ± 3  13 ± 3